Calculated start, saddle point and product (electronic energies, gas phase; machine-learned potential, ±0.6 kcal/mol)

C/C=C(\Cl)C(O)SC → C=S.CC/C(Cl)=C\O

Reactant (Å):
C 1.75 0.99 1.71
C 1.17 0.39 0.47
C 0.20 0.89 -0.28
Cl -0.57 2.40 0.09
C -0.36 0.23 -1.51
O 0.51 -0.81 -1.89
S -2.07 -0.35 -1.27
C -1.83 -1.39 0.18
H 1.27 1.93 1.96
H 1.64 0.31 2.55
H 2.82 1.17 1.58
H 1.58 -0.56 0.13
H -0.46 0.98 -2.30
H 0.03 -1.34 -2.53
H -2.75 -1.96 0.30
H -1.67 -0.78 1.07
H -1.00 -2.07 0.03

Transition state (Å), 44.1 kcal/mol above it:
C 1.03 0.65 1.91
C 0.75 0.12 0.53
C 0.36 0.98 -0.53
Cl -0.31 2.53 -0.18
C 0.08 0.45 -1.77
O 0.81 -0.65 -2.16
S -1.96 -0.50 -1.24
C -1.57 -1.27 0.19
H 0.23 1.30 2.26
H 1.15 -0.17 2.62
H 1.96 1.23 1.92
H 1.43 -0.66 0.19
H -0.31 1.09 -2.56
H 0.24 -1.20 -2.70
H -2.12 -1.00 1.08
H -0.32 -0.57 0.58
H -1.18 -2.28 0.16

Product (Å), at 22.2 kcal/mol:
C 2.43 0.71 1.54
C 0.99 0.22 1.40
C 0.22 0.98 0.38
Cl -0.14 2.64 0.77
C -0.18 0.52 -0.80
O 0.11 -0.75 -1.20
S -2.54 -1.27 -3.01
C -3.01 -1.64 -1.51
H 2.45 1.77 1.79
H 2.95 0.17 2.33
H 2.97 0.57 0.61
H 0.99 -0.83 1.11
H -0.72 1.15 -1.50
H -0.41 -0.93 -2.00
H -4.02 -1.98 -1.30
H 0.48 0.30 2.37
H -2.33 -1.57 -0.67

Changing bonds at start, saddle and product (Å; atoms numbered as listed): C5-S7 1.82, 2.31, 3.70; C8-H16 1.09, 1.49, 5.56; C2-H16 3.12, 1.27, 1.09


CC(=O)CC1C=CCCC1 → C=C.C=C/C=C/CC(C)=O (retro-[4+2] cycloaddition)

Reactant (Å):
C -0.72 -1.52 1.54
C -0.17 -1.31 0.34
C 0.20 0.09 -0.05
C 0.96 0.77 1.11
C 0.31 0.54 2.49
C -0.95 -0.33 2.44
C 1.03 0.14 -1.33
C 0.23 -0.34 -2.52
C -0.68 0.67 -3.18
O 0.31 -1.48 -2.92
H -1.00 -2.51 1.87
H 0.01 -2.12 -0.36
H -0.73 0.66 -0.21
H 1.97 0.37 1.10
H 1.04 1.84 0.89
H 1.04 0.06 3.14
H 0.07 1.50 2.95
H -1.23 -0.64 3.44
H -1.78 0.26 2.05
H 1.90 -0.50 -1.22
H 1.37 1.17 -1.50
H -1.26 1.21 -2.43
H -1.34 0.17 -3.88
H -0.07 1.40 -3.70

Transition state (Å), 61.4 kcal/mol above it:
C -0.73 -1.54 1.61
C -0.13 -1.36 0.36
C 0.05 -0.10 -0.19
C 1.26 0.91 1.40
C 0.69 0.69 2.64
C -1.17 -0.47 2.36
C 0.86 0.07 -1.45
C 0.04 -0.34 -2.67
C -0.82 0.73 -3.29
O 0.08 -1.47 -3.10
H -0.64 -2.51 2.08
H 0.39 -2.19 -0.09
H -0.67 0.67 0.03
H 2.13 0.34 1.10
H 1.13 1.86 0.91
H 1.11 -0.05 3.30
H 0.13 1.48 3.12
H -1.52 -0.63 3.37
H -1.55 0.42 1.88
H 1.74 -0.57 -1.42
H 1.18 1.11 -1.55
H -1.40 1.26 -2.53
H -1.49 0.29 -4.03
H -0.18 1.46 -3.78

Product (Å), at 40.1 kcal/mol:
C -0.82 -1.84 1.79
C 0.00 -1.67 0.59
C -0.10 -0.64 -0.26
C 1.65 2.18 1.18
C 1.15 1.97 2.40
C -1.35 -0.84 2.50
C 0.76 -0.49 -1.48
C -0.06 -0.71 -2.74
C -1.05 0.36 -3.11
O 0.09 -1.71 -3.42
H -0.99 -2.86 2.12
H 0.72 -2.46 0.38
H -0.85 0.12 -0.07
H 2.15 1.38 0.64
H 1.58 3.14 0.70
H 1.22 1.01 2.88
H 0.65 2.76 2.94
H -1.98 -1.04 3.36
H -1.18 0.19 2.24
H 1.57 -1.21 -1.48
H 1.18 0.52 -1.51
H -1.64 0.66 -2.25
H -1.70 0.02 -3.91
H -0.50 1.25 -3.44

Changing bonds at start, saddle and product (Å; atoms numbered as listed): C3-C4 1.54, 2.24, 3.61; C5-C6 1.54, 2.21, 3.77


COC[S+]=C=NCBr → C=[O+]CS/C=N/CBr ([1,5] hydrogen shift)

Reactant (Å):
C 2.29 -0.69 1.74
N 1.86 -0.03 0.54
C 1.40 0.35 -0.45
S 0.81 0.91 -1.87
Br 0.87 -1.78 2.42
H 2.55 0.06 2.48
H 3.14 -1.32 1.49
C -1.00 1.43 -1.26
O -1.88 0.46 -1.44
C -1.87 -0.57 -0.44
H -1.18 2.25 -1.95
H -0.83 1.76 -0.24
H -2.76 -1.16 -0.60
H -1.87 -0.13 0.55
H -0.99 -1.20 -0.58

Transition state (Å), 28.9 kcal/mol above it:
C 2.06 -1.11 1.40
N 1.91 -0.11 0.39
C 0.91 0.20 -0.26
S 0.71 1.27 -1.60
Br 0.41 -1.98 1.97
H 2.49 -0.65 2.28
H 2.71 -1.89 1.02
C -1.06 1.61 -1.35
O -1.71 0.33 -1.28
C -1.61 -0.25 -0.13
H -1.42 2.12 -2.24
H -1.25 2.18 -0.45
H -1.87 -1.31 -0.13
H -1.66 0.33 0.78
H -0.11 -0.39 -0.01

Product (Å), at 20.4 kcal/mol:
C 2.31 -1.01 1.38
N 2.01 -0.18 0.26
C 0.94 0.48 0.21
S 0.65 1.54 -1.18
Br 0.86 -1.31 2.67
H 3.13 -0.58 1.94
H 2.59 -2.00 1.02
C -1.09 1.57 -1.07
O -1.68 0.27 -1.70
C -2.02 -0.67 -0.98
H -1.52 2.34 -1.70
H -1.49 1.58 -0.05
H -2.35 -1.57 -1.48
H -1.98 -0.60 0.10
H 0.18 0.48 0.99

Bond lengths, start to saddle to product (Å; atoms in order): C10-H15 1.09, 1.51, 3.17; C3-H15 2.85, 1.20, 1.09